Lowest calculated barriers found (electronic energies, gas phase; products apart; closed-shell steps only; from a machine-learned potential)

reactant: CC[Si@@H](O)[C@@H](C)Br
product: CC[Si](O)(Br)CC
barrier: 46.0 ± 0.5 kcal/mol
reaction energy: -38.3 ± 0.5 kcal/mol

reactant: CC[Si@@H](O)[C@@H](C)Br
product: Br.C=C[SiH](O)CC
barrier: 50.2 ± 0.5 kcal/mol
reaction energy: 23.1 ± 0.5 kcal/mol

reactant: CC[Si@@H](O)[C@@H](C)Br
product: CC[C@@H](C)[Si@@H](O)Br
barrier: 51.8 ± 0.6 kcal/mol
reaction energy: -27.3 ± 0.5 kcal/mol

reactant: CC[Si@@H](O)[C@@H](C)Br
product: CC[SiH](O)CCBr
barrier: 61.5 ± 0.5 kcal/mol
reaction energy: 1.6 ± 0.5 kcal/mol

reactant: CC[Si@@H](O)[C@@H](C)Br
product: Br.C/C=[Si](/O)CC
barrier: 68.1 ± 2.1 kcal/mol
reaction energy: 44.2 ± 0.5 kcal/mol

reactant: CC[Si@@H](O)[C@@H](C)Br
product: CC[Br+][SiH]([O-])CC
barrier: 70.9 ± 0.5 kcal/mol
reaction energy: 30.8 ± 0.5 kcal/mol

reactant: C=CO/C(CC)=C(\C)C(=O)F
product: C=COC(=C/C)/C(C)=C(\O)F
barrier: 42.0 ± 0.8 kcal/mol
reaction energy: 22.8 ± 0.8 kcal/mol

reactant: C=CO/C(CC)=C(\C)C(=O)F
product: C=C(C(=O)F)[C@@]1(CC)O[C@H]1C
barrier: 47.9 ± 0.8 kcal/mol
reaction energy: 2.8 ± 0.8 kcal/mol

reactant: C=CO/C(CC)=C(\C)C(=O)F
product: C=C.C=C(C(=O)F)C(=O)CC
barrier: 68.5 ± 0.8 kcal/mol
reaction energy: 11.0 ± 0.8 kcal/mol

reactant: O=C(Cc1ccc(F)cc1)NO
product: O/N=C(/O)Cc1ccc(F)cc1
barrier: 45.9 ± 0.8 kcal/mol
reaction energy: 6.0 ± 0.8 kcal/mol

reactant: O=C(Cc1ccc(F)cc1)NO
product: Cc1ccc(F)cc1.O=C=NO
barrier: 84.1 ± 0.8 kcal/mol
reaction energy: 29.6 ± 0.8 kcal/mol